Lowest calculated barriers found (gas phase, no zero-point energy; relative to separate molecules; closed-shell steps only; machine-learned potential)

Reactions of C=C=CCCP.O=CC12C=C1O2

| product | barrier (kcal/mol) | reaction energy (kcal/mol) | kind |
|---|---|---|---|
| C#C[C@H](CCP)[C@H](O)[C@]12C=C1O2 | 19.9 ± 0.8 | -20.9 ± 0.8 | addition |

* * *

Reactions of CC1=COCC=C1

| product | barrier (kcal/mol) | reaction energy (kcal/mol) | kind |
|---|---|---|---|
| C=C/C=C(/C)C=O | 25.1 ± 0.3 | -0.4 ± 0.3 | ring opening |
| CC1=CC=COC1 | 47.9 ± 0.3 | -1.4 ± 0.3 | [1,5] hydrogen shift |
| C[C@H]1[C@@H]2C=CO[C@H]12 | 55.2 ± 0.3 | 12.3 ± 0.3 |  |
| CC1=CC[C@H]2O[C@@H]12 | 72.7 ± 0.3 | 8.6 ± 0.3 |  |

* * *

Reactions of C/C(O)=C1/C[SiH2]CN=N1

| product | barrier (kcal/mol) | reaction energy (kcal/mol) | kind |
|---|---|---|---|
| CC(O)C1=NN=C[SiH2]C1 | 55.6 ± 0.7 | -4.3 ± 0.7 | [1,5] hydrogen shift |
| C[C@H](O)C1=NN2C[Si@@H]2C1 | 60.7 ± 0.6 | 9.2 ± 0.6 |  |
| C=C(O)C1=NNC[SiH2]C1 | 81.4 ± 0.7 | -10.2 ± 0.6 | [1,5] hydrogen shift |